Addition: 10 computed examples (electronic energies, gas phase; relative to separate molecules; closed-shell steps only; from a machine-learned potential)

(barrier, reaction energy; kJ/mol)
- C#C/N=C/CO.O=NCS → C#CNC(CO)O/N=C/S: 115 ± 3, -128 ± 3
- C=C1N[SiH2]1.S=C1CCNS1 → CC1(SC2=CCNS2)N[SiH2]1: 129 ± 3, -80 ± 3
- C/C=C(/N)OC.C=C(F)C=O → C=C[C@@](N)(OC)[C@H](O)C(=C)F: 153 ± 3, -55 ± 3
- C=C(N)/N=N/C.O=COC1=CS1 → C=C(N)[N-]N(C)C1(OC=O)C=[S+]1: 60 ± 9, -21 ± 9
- C=C(C)N1OC=C1F.NC1=CC=CN1 → CC(C)(C1C=NC(N)=C1)N1OC=C1F: 165 ± 4, -63 ± 4
- C=CCC1CS1.O/C=C(/O)C=S → O/C=C(/O)[C@@H](S)C/C=C/[C@@H]1CS1: 98 ± 4, -68 ± 4
- C=CCC#CO.CON[SiH2]C → CON(CCCC#CO)[SiH2]C: 232 ± 3, -90 ± 3
- C=CC#CC.O=C(F)c1nccs1 → C=C=C(C=C)C1CSC(C(=O)F)=N1: 186 ± 4, -15 ± 4
- CCC1(P)CC1.O=C=CCl → O=CC(Cl)CCC1(P)CC1: 217 ± 3, -129 ± 3
- CN(S)C=O.SCCNCCl → CN(S)COSCCNCCl: 382 ± 9, 72 ± 3